Computed reactions, easiest found (gas phase, no zero-point energy; reactants and products apart; from a machine-learned potential)

# OC1OC(F)=C1F

| product | barrier (eV) | reaction energy (eV) |
|---|---|---|
| O=C(F)/C(F)=C/O | 0.52 ± 0.02 | -2.00 ± 0.02 |
| O=C(F)/C(F)=C\O | 0.71 ± 0.02 | -2.05 ± 0.02 |

# CC1=CC12NS2.Cc1ocnc1C#N

| product | barrier (eV) | reaction energy (eV) |
|---|---|---|
| C=C1[C@H](C(=N)c2ncoc2C)[C@@]12NS2 | 1.71 ± 0.04 | -0.76 ± 0.04 |

# CNC(C)(CO)C1=NC1

| product | barrier (eV) | reaction energy (eV) |
|---|---|---|
| C=O.CN/C(C)=C1/CN1 | 1.61 ± 0.03 | 0.99 ± 0.03 |
| C1=NC1.CNC1(C)CO1 | 2.28 ± 0.03 | 1.51 ± 0.03 |
| C/C(CO)=C1\CN1.C=N | 2.41 ± 0.03 | 0.93 ± 0.03 |
| [CH2-][N+]#CC(C)(CO)NC | 2.48 ± 0.03 | 0.43 ± 0.03 |
| C=O.CNC(C)C1=NC1 | 4.08 ± 0.03 | 0.92 ± 0.03 |
| C/N=C(\C)C1=NC1.CO | 4.42 ± 0.03 | 0.81 ± 0.03 |

# N=CC(S)=C1CSC1

| product | barrier (eV) | reaction energy (eV) |
|---|---|---|
| [S-]CC1=C(S)C=[NH+]C1 | 1.79 ± 0.03 | 0.97 ± 0.02 |

# C=C(C)C(C)(Cl)[SiH2]B(C)O

| product | barrier (eV) | reaction energy (eV) |
|---|---|---|
| C=C(C)C(C)([SiH2]Cl)B(C)O | 1.88 ± 0.03 | -1.88 ± 0.03 |
| CB=O.CC1(C)[SiH2]C1(C)Cl | 1.93 ± 0.03 | 0.74 ± 0.03 |
| C=C(C)C(=C)[SiH2]B(C)O.Cl | 1.99 ± 0.03 | 0.69 ± 0.03 |
| C=C(C)/C(C)=[SiH]\B(C)O.Cl | 2.78 ± 0.09 | 1.23 ± 0.03 |
| CB1OC[C@H](C)[C@](C)(Cl)[SiH2]1 | 3.06 ± 0.03 | -0.21 ± 0.03 |
| CB1OC[C@H](C)[C@@](C)(Cl)[SiH2]1 | 3.20 ± 0.03 | -0.20 ± 0.03 |

# COC(C)NC(C)=O

| product | barrier (eV) | reaction energy (eV) |
|---|---|---|
| COC(C)/N=C(\C)O | 2.05 ± 0.02 | 0.62 ± 0.02 |
| C/C=N/C(C)=O.CO | 2.37 ± 0.02 | 1.13 ± 0.02 |
| C=C(O)NC(C)OC | 2.89 ± 0.02 | 1.12 ± 0.02 |
| C.COC(C)N=C=O | 3.76 ± 0.02 | 0.71 ± 0.02 |
| C.CO/C=N/C(C)=O | 4.41 ± 0.02 | 0.76 ± 0.02 |

# O=C[SiH2]Cl

| product | barrier (eV) | reaction energy (eV) |
|---|---|---|
| [CH2-]/[O+]=[SiH]\Cl | 2.14 ± 0.01 | 1.07 ± 0.01 |
| C=[O+][SiH-]Cl | 2.14 ± 0.01 | 1.13 ± 0.01 |
| ClC1O[SiH2]1 | 2.48 ± 0.01 | 1.22 ± 0.01 |
| O/C=[SiH]/Cl | 2.54 ± 0.01 | 1.06 ± 0.01 |
| O=C=[SiH]Cl.[H][H] | 3.04 ± 0.02 | 1.53 ± 0.01 |

# C=CC(=O)C(C)(O)CN

| product | barrier (eV) | reaction energy (eV) |
|---|---|---|
| CC1(CN)[OH+]CC=C1[O-] | 1.93 ± 0.03 | 1.78 ± 0.03 |
| C=C[C@]1(O)NC[C@]1(C)O | 2.45 ± 0.03 | 0.73 ± 0.03 |
| C[C@H]1O[C@](C)(CN)C1=O | 3.05 ± 0.03 | 0.28 ± 0.03 |
| C=C(O)CN.CC=C=O | 3.19 ± 0.03 | 1.19 ± 0.03 |
| C=CC(=O)C(C)=O.CN | 4.05 ± 0.03 | 0.80 ± 0.03 |